COCC1CS1 with 5 partners: lowest computed barriers found (gas phase, no zero-point energy; relative to separate molecules; from a machine-learned potential)

formonitrile oxide: COCC1C[S+]1/C=N\[O-], barrier 19.2 ± 0.6 kcal/mol, ΔE 12.3 ± 0.7 kcal/mol
hydrogen chloride: COCC(Cl)CS, barrier 34.6 ± 0.5 kcal/mol, ΔE -15.6 ± 0.5 kcal/mol
ethanol: CCOC(CS)COC, barrier 44.4 ± 0.6 kcal/mol, ΔE -12.9 ± 0.6 kcal/mol
methyl azide: CN=[N+]=NCC([S-])COC, barrier 44.9 ± 2.1 kcal/mol, ΔE 40.6 ± 2.1 kcal/mol
methanethiol: COCC(S)CSC, barrier 51.7 ± 0.6 kcal/mol, ΔE -20.3 ± 0.6 kcal/mol